Lowest calculated barriers found (electronic energies, gas phase; reactants and products apart; closed-shell steps only; machine-learned potential)

{
 "reactant": "CC(C)C(C)(N)CS",
 "reactions_ev": [
  {
   "product": "C/C(=C/S)C(C)C.N",
   "reaction_energy": 0.62,
   "barrier": 2.82,
   "error": 0.02,
   "type": "loss of ammonia"
  },
  {
   "product": "C=S.CC(C)C(C)N",
   "reaction_energy": 1.26,
   "barrier": 3.17,
   "error": 0.03
  },
  {
   "product": "C=C(CS)C(C)C.N",
   "reaction_energy": 0.72,
   "barrier": 3.17,
   "error": 0.02,
   "type": "loss of ammonia"
  },
  {
   "product": "C[C-](C)C(C)([NH3+])CS",
   "reaction_energy": 3.22,
   "barrier": 3.24,
   "error": 0.02,
   "type": "[1,3] hydrogen shift"
  },
  {
   "product": "CCC(=N)C(C)C.S",
   "reaction_energy": 0.61,
   "barrier": 3.26,
   "error": 0.02,
   "type": "loss of hydrogen sulfide"
  },
  {
   "product": "C=C(N)C(C)C.CS",
   "reaction_energy": 0.9,
   "barrier": 3.6,
   "error": 0.03,
   "type": "loss of methanethiol"
  },
  {
   "product": "CC(=N)C(C)C.CS",
   "reaction_energy": 0.72,
   "barrier": 4.16,
   "error": 0.03,
   "type": "loss of methanethiol"
  },
  {
   "product": "CC(=N)CS.CCC",
   "reaction_energy": 0.71,
   "barrier": 4.3,
   "error": 0.02
  }
 ]
}

{
 "reactant": "C[C@]1(N=S)CO[C@@H]1Cl",
 "reactions_ev": [
  {
   "product": "CC1=NSC(Cl)OC1",
   "reaction_energy": -1.6,
   "barrier": 1.26,
   "error": 0.09,
   "type": "[1,3] shift of a group"
  },
  {
   "product": "C=[O+]C(Cl)/C(C)=N\\[S-]",
   "reaction_energy": 1.0,
   "barrier": 1.51,
   "error": 0.09,
   "type": "ring opening"
  },
  {
   "product": "C[C@]1(N[S-])C=[O+][C@@H]1Cl",
   "reaction_energy": 1.03,
   "barrier": 2.16,
   "error": 0.09,
   "type": "[1,3] hydrogen shift"
  }
 ]
}

{
 "reactant": "OC1=NCCC1",
 "reactions_ev": [
  {
   "product": "O=C1CCCN1",
   "reaction_energy": -0.5,
   "barrier": 1.74,
   "error": 0.02,
   "type": "[1,3] hydrogen shift"
  },
  {
   "product": "OC1=CCC=N1.[H][H]",
   "reaction_energy": 1.71,
   "barrier": 3.0,
   "error": 0.02,
   "type": "loss of hydrogen"
  },
  {
   "product": "C=NC1(O)CC1",
   "reaction_energy": 1.67,
   "barrier": 3.38,
   "error": 0.09,
   "type": "[1,3] shift of a group"
  },
  {
   "product": "CCCN=C=O",
   "reaction_energy": -0.04,
   "barrier": 3.5,
   "error": 0.02
  },
  {
   "product": "OC1=CCCN1",
   "reaction_energy": 0.67,
   "barrier": 4.0,
   "error": 0.02
  },
  {
   "product": "O[C@]12C[C@H]1CN2",
   "reaction_energy": 2.09,
   "barrier": 4.33,
   "error": 0.02
  }
 ]
}

{
 "reactant": "N/N=C(/O)S",
 "reactions_ev": [
  {
   "product": "NNC(=O)S",
   "reaction_energy": -0.54,
   "barrier": 1.41,
   "error": 0.02,
   "type": "[1,3] hydrogen shift"
  },
  {
   "product": "NN=C=S.O",
   "reaction_energy": 0.55,
   "barrier": 1.9,
   "error": 0.02,
   "type": "loss of water"
  },
  {
   "product": "NN=C=O.S",
   "reaction_energy": 0.55,
   "barrier": 2.09,
   "error": 0.02,
   "type": "loss of hydrogen sulfide"
  },
  {
   "product": "N=NC(O)=S.[H][H]",
   "reaction_energy": 1.6,
   "barrier": 2.73,
   "error": 0.02,
   "type": "loss of hydrogen"
  }
 ]
}

{
 "reactant": "ClC1=CSCC1.NC1=CCCP1",
 "reactions_ev": [
  {
   "product": "NC1=PCC[C@H]1[C@H]1SCC[C@@H]1Cl",
   "reaction_energy": -1.36,
   "barrier": 0.92,
   "error": 0.04,
   "type": "addition"
  },
  {
   "product": "NC1=PCC[C@H]1[C@@]1(Cl)CCSC1",
   "reaction_energy": -1.3,
   "barrier": 1.12,
   "error": 0.04,
   "type": "addition"
  },
  {
   "product": "N=C1PCC[C@H]1[C@@H]1SCC[C@H]1Cl",
   "reaction_energy": -1.21,
   "barrier": 1.49,
   "error": 0.04,
   "type": "addition"
  },
  {
   "product": "N[C@]1([C@@]2(Cl)CCSC2)C=CCP1",
   "reaction_energy": -0.92,
   "barrier": 1.77,
   "error": 0.04,
   "type": "addition"
  }
 ]
}

{
 "reactant": "C=C/N=C/SC.ClC1C[SiH2]C1",
 "reactions_ev": [
  {
   "product": "CSC/N=C/C[Si@@H]1C[C@H](Cl)C1",
   "reaction_energy": -1.06,
   "barrier": 2.1,
   "error": 0.03,
   "type": "addition"
  },
  {
   "product": "C/C=N/[C@H](SC)[Si@@H]1C[C@@H](Cl)C1",
   "reaction_energy": -1.15,
   "barrier": 2.26,
   "error": 0.09,
   "type": "addition"
  }
 ]
}

{
 "reactant": "C=N[C@](F)(C#CBr)O[C@H](C)S",
 "reactions_ev": [
  {
   "product": "C=NC(O)(F)C#CBr.CC=S",
   "reaction_energy": 0.61,
   "barrier": 1.94,
   "error": 0.03
  },
  {
   "product": "C=N[C@@]1(F)O[C@H](C)S/C1=C\\Br",
   "reaction_energy": -2.0,
   "barrier": 2.19,
   "error": 0.09
  },
  {
   "product": "C=N[C@@]1(F)O[C@@H]2C[C@H]1[C@@H](Br)S2",
   "reaction_energy": -2.62,
   "barrier": 2.45,
   "error": 0.09
  },
  {
   "product": "C.C=NC(F)(C#CBr)OC=S",
   "reaction_energy": 0.68,
   "barrier": 3.97,
   "error": 0.09,
   "type": "loss of methane"
  }
 ]
}

{
 "reactant": "CN=C=C=NN1CC1",
 "reactions_ev": [
  {
   "product": "C/N=C/C#N.C1=NC1",
   "reaction_energy": -1.32,
   "barrier": 0.86,
   "error": 0.02
  },
  {
   "product": "C=C.CN=C=[C-][N+]#N",
   "reaction_energy": -0.63,
   "barrier": 1.22,
   "error": 0.03,
   "type": "retro-[2+1] cycloaddition"
  }
 ]
}